Lowest calculated barriers found (gas phase, electronic energies; from a machine-learned potential, ±0.6 kcal/mol)

CC1=C(Br)C(=C=O)C1

| product | reaction energy (kcal/mol) | barrier (kcal/mol) | kind |
|---|---|---|---|
| C=C(C)C(Br)=C=C=O | -0.3 | 38.4 | ring opening |
| CC1=C(Br)C(C=O)=C1 | 29.4 | 69.6 | [1,3] hydrogen shift |
| CC1=C[C@H]2C(=O)[C@@]12Br | 23.2 | 71.6 |  |
| O=C=C1C[C@H]2C[C@@]12Br | 11.9 | 72.0 |  |
| C=C1CC(C=O)=C1Br | -3.3 | 74.0 | [1,5] hydrogen shift |